Isomers by computed energy, kcal/mol (gas phase, electronic energies; best shapes found; ±0.5 kcal/mol)

N[C@]1(Br)C[C@H](F)CN=N1 < NC1=NN(Br)CC(F)C1 ≈ N=C1CC(F)CN(Br)N1
0.0, 9.0, 9.0

C/C=C\N=C(/C)N < C=CC/N=C(/C)N < C=CC/N=C(\C)N < CC(=N)N1CC1C < C=C=NC(C)CN < C=C(N)N1CC1C < C=C([NH-])[NH+]1CC1C
0.0, 6.0, 7.4, 16.8, 22.9, 24.2, 64.5

C#CCC[SiH2]O < C=C1CC([SiH3])O1 < C#CCC(O)[SiH3]
0.0, 38.3, 45.9

N#CN1[C@H](N)CC[C@H]1Cl < N#CN1C[C@H](Cl)C[C@H]1N < N#CNC(Cl)CCC=N < CCC(Cl)N(C#N)C=N < N=C=NC(Cl)CCC=N < N=C=NC(N)C/C=C\Cl
0.0, 2.5, 9.8, 11.9, 18.2, 20.2